Loss of hydrogen fluoride, calculated (electronic energies, gas phase; products apart; closed-shell steps only; from a machine-learned potential, ±0.6 kcal/mol)

barrier, reaction energy in kcal/mol
- C/N=C(\F)CC(F)(F)F → CN=C=CC(F)(F)F.F: 53.2, 28.0
- C=C(F)CC1NN1 → C#CCC1NN1.F: 79.8, 27.8
- CN[C@@H](F)O[C@@H](C)N → C/N=C/OC(C)N.F: 36.5, 6.8
- C/N=C(\[SiH3])CF → C=NC(=C)[SiH3].F: 84.3, 8.6
- CCC(F)(CO)CO → CC=C(CO)CO.F: 53.9, 17.4
- C=C=C([C@@H](C)O)[C@@H](N)F → C=C=C(C=N)C(C)O.F: 37.6, 10.0
- C/N=C/COC(F)(F)F → F.[CH2-][N+]1=CCOC1(F)F: 80.7, 40.5
- CNCCC(OO)C(=O)F → CNCCC(=C=O)OO.F: 68.6, 37.4
- C/N=C(\F)CC(F)(F)F → C/N=C(\F)C=C(F)F.F: 73.2, 29.0
- CC(C)(N)B(N)C(O)F → CC(C)(N)B(N)C=O.F: 44.8, 11.4
- CC1(O)CN1F → C=NC(C)=O.F: 22.2, -55.2
- C/C=C(/O)C(Cl)NF → C/C=C(O)\N=C/Cl.F: 49.5, -35.5
- COC(F)/C(C)=C\O → CO/C=C(\C)C=O.F: 19.0, 4.9
- C/N=C(\C#N)CCF → C=C/C(C#N)=N/C.F: 60.1, 8.9
- C/N=C(\F)CP(C)C → CN=C1CP(C)C1.F: 66.4, 18.0
- C/N=C(\[SiH3])CCF → C=C/C([SiH3])=N/C.F: 61.5, 12.3
- CCB1[C@@H](C)[C@H](F)[C@H]1N → CC[B-]12C(=[NH2+])C1C2C.F: 53.6, 2.2
- FCC1CCNC1 → CC1CC=NC1.F: 86.6, 1.2
- C/N=C(/C)C(F)(F)F → C=NC(C)=C(F)F.F: 79.8, 28.7
- CC[C@@H]1N[C@]1(F)C(C)=O → CCC1N=C1C(C)=O.F: 60.7, 23.6
- C/N=C(/CS(C)=O)C(F)(F)F → C=NC(CS(C)=O)=C(F)F.F: 75.1, 25.1